Calculated reactions (electronic energies, gas phase)

C#C[C@:1]1(C)[C@@H:2]([OH:3])[C@H:4]1[Cl:5]>>C#C/[C:1](C)=[CH:4]/[CH:2]=[O:3].[ClH:5]
broken C1–C2, O3–H6, C4–Cl5; formed Cl5–H6
Ea = 31 ± 1 kcal/mol

C[C@:2]1(C#[CH:1])[C@H](Cl)[C@@H:3]1O>>C[C:2]1=C=[CH:1][C@H:3](O)[C@H]1Cl
broken C2–C3; formed C1–C3
Ea = 56 ± 2 kcal/mol